Easiest reactions found, calculated (gas phase, electronic energies; relative to separate molecules; products apart, ions in contact; closed-shell steps only)

CC1(C)OC1=S.N=C=C(F)C=O
- CC1(C)OC12OC=C(F)C(=N)S2: barrier 82 ± 4 kJ/mol; energy change -159 ± 4 kJ/mol  ([4+2] cycloaddition)
- CC1(C)OC(F)(C=O)C(=N)C1=S: barrier 179 ± 4 kJ/mol; energy change -247 ± 4 kJ/mol
- CC1(CC(=N)/C(F)=C\O)OC1=S: barrier 202 ± 4 kJ/mol; energy change -150 ± 4 kJ/mol  (addition)

---

C/N=C(/OCO)OC[SiH3]
- C=O.CNC(=O)OC[SiH3]: barrier 55 ± 3 kJ/mol; energy change -16 ± 3 kJ/mol  (loss of formaldehyde)
- C=[SiH2].CNC(=O)OCO: barrier 259 ± 3 kJ/mol; energy change 29 ± 3 kJ/mol
- C/N=C(/OCO)O[SiH2]C: barrier 268 ± 3 kJ/mol; energy change -189 ± 3 kJ/mol
- C=NC(=O)OCO.C[SiH3]: barrier 277 ± 9 kJ/mol; energy change -21 ± 3 kJ/mol
- CN(C[SiH3])C(=O)OCO: barrier 315 ± 3 kJ/mol; energy change -110 ± 3 kJ/mol  ([1,3] shift of a group)

---

CC1=C(N)SC1.ON=C=C=C=S
- CC1(C([S-])=C=C=NO)CSC1=[NH2+]: barrier 17 ± 4 kJ/mol; energy change -75 ± 4 kJ/mol  (addition)

---

C#C/C(CC)=C1\CCCCN1
- C#CC(CC)C1=NCCCC1: barrier 252 ± 3 kJ/mol; energy change 4 ± 3 kJ/mol  ([1,3] hydrogen shift)
- C=C.C=C=C=C1CCCCN1: barrier 269 ± 4 kJ/mol; energy change 152 ± 3 kJ/mol  (loss of ethylene)

---

C=C1C=CC1=C.C=C=CC(C)Cl
- C#C[C@H]([C@@H](C)Cl)[C@H]1CC(=C)C1=C: barrier 132 ± 4 kJ/mol; energy change -111 ± 4 kJ/mol  (addition)

---

OC(P)=C=CS
- O/C(P)=C/C=S: barrier 164 ± 2 kJ/mol; energy change -88 ± 2 kJ/mol  ([1,3] hydrogen shift)
- OC(=P)/C=C/S: barrier 171 ± 2 kJ/mol; energy change -98 ± 2 kJ/mol  ([1,3] hydrogen shift)
- O=C(P)/C=C\S: barrier 177 ± 2 kJ/mol; energy change -104 ± 2 kJ/mol  ([1,3] hydrogen shift)
- C#CC(=O)P.S: barrier 188 ± 2 kJ/mol; energy change 59 ± 2 kJ/mol  (loss of hydrogen sulfide)
- O.PC#CC=S: barrier 204 ± 2 kJ/mol; energy change 38 ± 2 kJ/mol  (loss of water)
- C#CC(O)=P.S: barrier 210 ± 2 kJ/mol; energy change 71 ± 2 kJ/mol  (loss of hydrogen sulfide)
- O=C=C=CS.P: barrier 229 ± 2 kJ/mol; energy change 51 ± 2 kJ/mol
- O.P=C=C=CS: barrier 244 ± 2 kJ/mol; energy change 42 ± 2 kJ/mol  (loss of water)

---

CC(=O)/C=C/N(C)C.[CH2-][S+](C)C
- C/N=C/C=C(\C)[O-].CC[S+](C)C: barrier 337 ± 4 kJ/mol; energy change -45 ± 4 kJ/mol  (substitution at carbon)

---

C[C@H]1C=C[C@@H]2S[C@H]1O[C@@H]2C
- C/C=C\C=C/C(C)OC=S: barrier 255 ± 3 kJ/mol; energy change 97 ± 3 kJ/mol
- C=CO[C@@H]1SC=CC[C@@H]1C: barrier 284 ± 3 kJ/mol; energy change 60 ± 3 kJ/mol
- C[C@H]1[C@H]2C[C@H]3O[C@@H]1S[C@H]3C2: barrier 448 ± 3 kJ/mol; energy change -55 ± 3 kJ/mol
- CCO[C@@H]1SC=C=C[C@@H]1C: barrier 505 ± 3 kJ/mol; energy change 231 ± 3 kJ/mol